Lowest calculated barriers found (gas phase, no zero-point energy; products apart; closed-shell steps only)

CCC(C)(SC)/C(O)=C/SC
→ C.CCC(C)(SC)C(=O)C=S: ΔE = 15.8 ± 0.8 kcal/mol   barrier 62.2 ± 0.8 kcal/mol  (loss of methane)
→ CCC(C)SC.CSC=C=O: ΔE = 22.4 ± 0.8 kcal/mol   barrier 89.8 ± 0.8 kcal/mol
CCC1(C)[C@H](C)[C@H]1C
→ CC/C(C)=C(\C)CC: ΔE = -6.4 ± 0.3 kcal/mol   barrier 71.2 ± 0.3 kcal/mol
→ C/C=C(\C)C(C)CC: ΔE = -7.0 ± 0.3 kcal/mol   barrier 71.2 ± 2.0 kcal/mol
→ CC/C(C)=C(/C)CC: ΔE = -6.3 ± 0.3 kcal/mol   barrier 72.6 ± 0.3 kcal/mol
→ C/C=C(/C)C(C)CC: ΔE = -4.9 ± 0.3 kcal/mol   barrier 77.5 ± 2.0 kcal/mol
→ CC(C)[C@@]1(C)C[C@@H]1C: ΔE = -0.8 ± 0.3 kcal/mol   barrier 119.6 ± 2.0 kcal/mol